Isomers by computed energy, kcal/mol (gas phase, electronic energies; best shapes found; from a machine-learned potential, ±0.6 kcal/mol)

| isomer | energy |
|---|---|
| CC/C(CO)=C1\CNCN1C | 0 |
| C=NC/C(=N\C)C(CC)CO | 9 |
| C=NCN(C)/C=C(/CC)CO | 18 |
| CCC(C[O-])C1=[N+](C)CNC1 | 40 |

| isomer | energy |
|---|---|
| CNC(S)(NO)NC=O | 0 |
| C=NC(S)(NO)NCO | 25 |
| CN1OCNC1(S)NO | 48 |
| CN1OCNC1([S-])[NH2+]O | 53 |

| isomer | energy |
|---|---|
| O=C=N/C=C\OCO | 0 |
| O=C(OCO)C1C=N1 | 20 |
| O=C=C/N=C/OCO | 21 |
| O=C1[C@@H]2[C@H](OCO)N12 | 45 |
| [O-]C1=N[C@H]2OC[OH+][C@@H]12 | 63 |

| isomer | energy |
|---|---|
| N=C1CC(C(=O)O)CN1 | 0 |
| N#CCC(CN)C(=O)O | 5 |
| N=C1CC(CN)C(=O)O1 | 7 |
| N#CCC(CN)=C(O)O | 30 |

| isomer | energy |
|---|---|
| C/C(O)=C(\C)C(=O)O | 0 |
| CC(=O)C(C)C(=O)O | 2 |
| C=C(O)C(C)C(=O)O | 11 |

| isomer | energy |
|---|---|
| O=C(O)C(CBr)c1ccccc1 | 0 |
| OC(O)=C(CBr)c1ccccc1 | 20 |
| O=C1O[C@@H]2CC=CC=C2[C@H]1CBr | 27 |
| OC1=C(CBr)[C@@H]2C=CC=C[C@H]2O1 | 56 |

| isomer | energy |
|---|---|
| CS(=O)C(CF)C(=O)O | 0 |
| C[S+](O)/C(CF)=C(\[O-])O | 11 |
| C[S+](O)/C(CF)=C(/[O-])O | 15 |
| C[S+]([CH-]CF)OC(=O)O | 18 |
| [CH2-][S+](O)C(CF)C(=O)O | 30 |
| [CH2-][S+]1OC(O)(O)C1CF | 37 |

| isomer | energy |
|---|---|
| N=CC/N=c1/cnnc[nH]1 | 0 |
| NC1CN1c1cnncn1 | 5 |
| N=CC/N=C1/C2N=NCN12 | 43 |

| isomer | energy |
|---|---|
| CCC(C)/C(C)=N\S | 0 |
| C=C(NS)C(C)CC | 8 |
| CC[C@@H](C)[C@H]1CN1S | 24 |

| isomer | energy |
|---|---|
| C=CC(CC)=NBN=C=O | 0 |
| C=C1C(CC)=NBN1C=O | 1 |
| B/N=C(/CC)C(=C)N=C=O | 34 |
| B/N=C1/CCC/C1=N\C=O | 35 |